Computed reactions and their energies (gas phase, no zero-point energy; products apart; closed-shell steps only; machine-learned potential, ±0.6 kcal/mol)

{"reactant": "CN[C@@H]1O[C@]1(F)Cl", "reactions_kcal_mol": [{"product": "CNC(F)(Cl)C=O", "reaction_energy": -17.9}]}


{"reactant": "COCO[SiH2][Si](C)(C)C", "reactions_kcal_mol": [{"product": "C=O.CO[SiH2][Si](C)(C)C", "reaction_energy": 17.6, "type": "loss of formaldehyde"}, {"product": "C[Si](C)(C)[SiH]1COCO1.[H][H]", "reaction_energy": 16.5, "type": "loss of hydrogen"}, {"product": "C[SiH2]OCO[Si](C)(C)C", "reaction_energy": -48.7}, {"product": "C.C[Si](C)(C)[SiH2]OC=O", "reaction_energy": -15.7, "type": "loss of methane"}]}


{"reactant": "[BH3-]O/C(CN(C)C)=[O+]\\C(C)=O", "reactions_kcal_mol": [{"product": "BOC(=O)CN(C)C.CC=O", "reaction_energy": -17.1, "type": "loss of acetaldehyde"}, {"product": "C=C=O.[BH3-][OH+]C(=O)CN(C)C", "reaction_energy": 28.0, "type": "loss of ketene"}]}


{"reactant": "C/N=N/C(C(C)C)N(C)C", "reactions_kcal_mol": [{"product": "CN/N=C(\\C(C)C)N(C)C", "reaction_energy": -1.2, "type": "[1,3] hydrogen shift"}, {"product": "C=NNC(C(C)C)N(C)C", "reaction_energy": 2.5, "type": "[1,3] hydrogen shift"}]}